Lowest calculated barriers found (gas phase, no zero-point energy)

product, barrier, reaction energy (kcal/mol)

# C/C(=N/O)C1OS1
C/C(=N/O)C(=O)S	44.4 ± 2.1	-34.0 ± 0.5
C/C(=C\OS)N=O	55.4 ± 0.5	+10.9 ± 0.5
C=C(NO)C1OS1	70.3 ± 0.5	+13.9 ± 0.5